Computed reactions and their energies (gas phase, no zero-point energy; relative to separate molecules; ±4 kJ/mol)

reaction, reaction energy (kJ/mol)
C=CC(=C)C.Nc1ccc([SiH2]Cl)cc1>>CC(C)=CC[SiH](Cl)c1ccc(N)cc1  -142
C=CC(=C)C.Nc1ccc([SiH2]Cl)cc1>>C=C(C)[C@H]1C[C@@]2(N)C=C[C@]1([SiH2]Cl)C=C2  +51